[1,2] hydrogen shift: 6 computed examples (electronic energies, gas phase; closed-shell steps only; machine-learned potential, ±2 kJ/mol)

reaction energy in kJ/mol
- CP1CC(C(C)(C)C2=[O+][BH2-]2)S1 → CP1C[C@@H](C(C)(C)[C@@H]2BO2)S1: -75
- CCC/C(C)=N\O → CCC/C(C)=[NH+]\[O-]: +44
- CCC1(CBr)NO/C1=C\N → CC[C@@]1(CBr)NO[C@H]1[C]N: +118
- CC(C)C(Cl)C[O-] → CC(C)C(Cl)[CH-]O: +155
- CC1CN1C1(CN)CC1 → CC1[CH-][NH+]1C1(CN)CC1: +188
- CS(=O)([O-])=CC=O → CS(=O)(=O)/C=[C-]/O: +180